Lowest calculated barriers found (gas phase, electronic energies; products apart; closed-shell steps only; ±3 kJ/mol)

# CCC(=C=O)S(C)(=O)=O

| product | reaction energy (kJ/mol) | barrier (kJ/mol) | kind |
|---|---|---|---|
| C=S(=O)(O)C(=C=O)CC | 197 | 268 | [1,3] hydrogen shift |
| CS(=O)(=O)C1(C=O)CC1 | 22 | 280 |  |
| C=C.CS(=O)(O)=C=C=O | 239 | 302 | loss of ethylene |
| C=C.CS(=O)(=O)C#CO | 276 | 320 | loss of ethylene |
| CC1C(=O)C1=S(C)(=O)O | 259 | 323 |  |